Partners for O=CC1=CC(=O)NC1=O: lowest calculated barriers found (gas phase, electronic energies; relative to separate molecules; ±0.9 kcal/mol)

isoprene: CC1=CC[C@H]2C(=O)NC(=O)[C@@]2(C=O)C1, barrier 8.4 kcal/mol, ΔE -47.7 kcal/mol
1-methoxybutadiene: CO[C@H]1C=CC[C@]2(C=O)C(=O)NC(=O)[C@H]12, barrier 10.2 kcal/mol, ΔE -42.2 kcal/mol
formic acid: O=COC(O)C1=CC(=O)NC1=O, barrier 11.8 kcal/mol, ΔE -12.3 kcal/mol
methyl azide: CN1N=N[C@]2(C=O)C(=O)NC(=O)[C@H]12, barrier 13.7 kcal/mol, ΔE -25.5 kcal/mol
ammonia: NC(O)C1=CC(=O)NC1=O, barrier 27.0 kcal/mol, ΔE -13.8 kcal/mol
2-methoxybutadiene: COC1=CCC2(NC(=O)C=C2C=O)OC1, barrier 35.1 kcal/mol, ΔE -14.1 kcal/mol